Lowest calculated barriers found (gas phase, electronic energies; products apart; ±0.6 kcal/mol)

NC[C@](O)(F)[C@H](N)S
- NC[C@](O)(F)[C@H]([NH3+])[S-]: ΔE 15 kcal/mol   barrier 36 kcal/mol  ([1,3] hydrogen shift)
- N=CC(O)(F)CN.S: ΔE 21 kcal/mol   barrier 43 kcal/mol  (loss of hydrogen sulfide)
- F.N/C=C(\O)C(N)S: ΔE 22 kcal/mol   barrier 47 kcal/mol  (loss of hydrogen fluoride)
- F.NCC(=O)C(N)S: ΔE 13 kcal/mol   barrier 48 kcal/mol  (loss of hydrogen fluoride)
- F.NC/C(O)=C(\N)S: ΔE 23 kcal/mol   barrier 51 kcal/mol  (loss of hydrogen fluoride)
- N/C=C(\F)C(N)S.O: ΔE 25 kcal/mol   barrier 87 kcal/mol  (loss of water)
- NC[C@H](N)[C@](O)(F)S: ΔE 4 kcal/mol   barrier 89 kcal/mol